Calculated barriers (gas phase, no zero-point energy; closed-shell steps only; machine-learned potential)

reactant: N[C:1]1=C[CH:2]1c1cccs1
product: N[C:1]/C=[CH:2]/c1cccs1
bonds: broken C1–C2
barrier: 21.6 ± 0.6 kcal/mol

reactant: N[C:1]1=C[CH:2]1c1cccs1
product: N[C:1]/C=[CH:2]\c1cccs1
bonds: broken C1–C2
barrier: 29.8 ± 0.6 kcal/mol

reactant: C1=[C:1]([NH2:3])[CH:2]1c1scc[cH:4]1
product: C1=C[CH2:4]/C(=[CH:2]/C=[C:1]=[NH:3])S1
bonds: broken C1–C2, N3–H5; formed C4–H5
barrier: 50.3 ± 0.6 kcal/mol

reactant: C1=C([NH2:2])[CH:1]1[c:3]1cccs1
product: C1=CS[CH:3]=C1.C1=[CH:1]C1=[NH:2]
bonds: broken C1–C3, N2–H4; formed C3–H4
barrier: 75.5 ± 0.6 kcal/mol

reactant: C1=[C:1]([NH2:3])[CH:2]1c1cccs1
product: C(/[CH:1]=[NH:3])=[CH:2]/c1cccs1
bonds: broken C1–C2, N3–H4; formed C1–H4
barrier: 76.4 ± 0.7 kcal/mol

reactant: N#Cc1ccc(C2=C[CH:1]2c2ccc(Cl)cc2)[cH:2]c1
product: N#CC1=C[CH2:2]/C(=C2C=[C:1]/2c2ccc(Cl)cc2)C=C1
bonds: broken C1–H3; formed C2–H3
barrier: 78.3 ± 1.3 kcal/mol

reactant: C([CH2:3][CH:2]1C=[C:1]1Oc1ccccc1)#[N:4]
product: C(=[CH2:3])=[N:4][C:1]1(Oc2ccccc2)C=[CH:2]1
bonds: broken C2–C3; formed C1–N4
barrier: 54.4 ± 0.9 kcal/mol

reactant: N#C[CH2:3][CH:2]1C(Oc2ccccc2)=[CH:1]1
product: N#C/[CH:3]=[CH:2]\C(Oc1ccccc1)=[CH2:1]
bonds: broken C1–C2, C3–H4; formed C1–H4
barrier: 68.0 ± 0.9 kcal/mol

reactant: C([CH2:3]C1[CH:1]=[C:2]1Oc1ccccc1)#[N:4]
product: C1=[CH:3][C@@H]2[C@@H:1]([C@H:2]2Oc2ccccc2)[N:4]=1
bonds: broken C3–H5; formed C1–N4, C2–H5
barrier: 97.5 ± 2.2 kcal/mol

reactant: O=C[C:1]1=C[CH:2]1[F:3]
product: O=C[C:1]1([F:3])C=[CH:2]1
bonds: broken C2–F3; formed C1–F3
barrier: 46.1 ± 0.4 kcal/mol

reactant: O=[CH:2]C1=C[CH:1]1[F:3]
product: O=[C:2]=C1C=[CH:1]1.[FH:3]
bonds: broken C1–F3, C2–H4; formed F3–H4
barrier: 59.2 ± 0.5 kcal/mol